Reactions found by calculation (gas phase, electronic energies; relative to separate molecules; closed-shell steps only; machine-learned potential, ±2 kcal/mol)

CC(C(N)F)[CH3:1].CC1=[C:2]=NC=[CH:3]1>>CC1=[CH:2]N=C[C@H:3]1[CH2:1][C@H](C)[C@H](N)F
broken C1–H4; formed C1–C3, H4–C2
activation energy 59.9 kcal/mol, reaction energy -85.2 kcal/mol